Loss of ethane: 9 computed examples (electronic energies, gas phase; products apart; closed-shell steps only; ±0.6 kcal/mol)

(barrier, reaction energy; kcal/mol)
CCCC(C)(CC)NC → CC.CCC/C(C)=N\C: 103, +13
CCCC(C)(CC)NC → CC.CCC/C(C)=N/C: 102, +13
CC[C@@H](O)C[C@H](C)[SiH3] → CC.CC([SiH3])CC=O: 88, +13
CCC/C(N)=C\S → C=C(N)C=S.CC: 70, +16
C#C[SiH](C)CC → C#C[SiH]=C.CC: 96, +53
CC[C@@]1(S)CC[C@H]1C#CF → CC.FC#CC1CCC1=S: 80, +23
C=C(CC)CC(C)(O)CC → C=C(CC)CC(C)=O.CC: 86, +9
CC[C@@](C)(O)[C@H](N)F → CC.CC(=O)C(N)F: 91, +15
CCC(C)(C)C(F)(S)C(C)C → C=C(C)C(F)(S)C(C)C.CC: 113, +19